Calculated barriers (gas phase, electronic energies; relative to separate molecules; from a machine-learned potential)

reaction, barrier (kcal/mol)
CC(=N)C(C)=N.O=c1ooo[nH]cc1Cl >> CC(=N)C(C)=[NH2+].[O-]c1oooncc1Cl  14.0 ± 1.1
CC(=N)C(C)=N.O=c1ooo[nH]cc1Cl >> C.CC(=N)C(=N)n1cc(Cl)c(=O)ooo1  89.9 ± 1.1
Cc1c[nH]cn1 >> CC1=NCN=C1  49.9 ± 0.4
Cc1c[nH]cn1 >> CC1=NC=NC1  50.7 ± 0.4
Cc1c[nH]cn1 >> [CH]/N=C(/C)C=N  68.2 ± 0.5
C1=NCC=NCN=1 >> C1=[N+]2C[N-]C2=NC1  35.4 ± 0.5
C1=NCC=NCN=1 >> C=NC/C=N\C#N  38.2 ± 0.5
C1=NCC=NCN=1 >> C=NC1=NCN=C1  61.9 ± 0.5